Partners for N#CC1=CC1: lowest calculated barriers found (gas phase, electronic energies; relative to separate molecules; closed-shell steps only; ±0.6 kcal/mol)

hydrazoic acid: N#C[C@]12C[C@H]1NN=N2, barrier 14 kcal/mol, ΔE -47 kcal/mol
vinyl alcohol: N#CC1(CC=O)CC1, barrier 17 kcal/mol, ΔE -59 kcal/mol
aniline: N#C[C@]12C[C@H]1[C@@H]1C=C[C@H]2C(N)=C1, barrier 18 kcal/mol, ΔE -25 kcal/mol
ammonia: N#C[C-]1CC1[NH3+], barrier 22 kcal/mol, ΔE 15 kcal/mol
hydrogen bromide: C=C(C#N)CBr, barrier 29 kcal/mol, ΔE -52 kcal/mol
methyl vinyl ether: COC(C)C1=C(C#N)C1, barrier 59 kcal/mol, ΔE -26 kcal/mol